Calculated start, saddle point and product (gas phase, no zero-point energy; ±3 kJ/mol)

CCC1=CN(C)/C1=C/S → CCC(=C=CS)/C=N/C (ring opening)

20
reactant, positions in Å
C 1.55 -2.48 -0.03
C 1.61 -0.97 0.12
C 0.32 -0.33 -0.23
C -0.85 -0.72 -0.79
N -1.41 0.61 -0.93
C -2.67 0.87 -0.25
C -0.21 1.05 -0.23
C 0.11 2.26 0.22
S 1.70 2.57 0.91
H 0.79 -2.90 0.63
H 1.31 -2.77 -1.05
H 2.51 -2.93 0.23
H 2.40 -0.56 -0.51
H 1.88 -0.69 1.14
H -1.31 -1.63 -1.13
H -2.90 1.93 -0.30
H -3.47 0.33 -0.76
H -2.65 0.56 0.80
H -0.56 3.09 0.07
H 1.28 3.18 2.02

20
transition state, 132 kJ/mol above the reactant
C 1.52 -2.42 -0.45
C 1.76 -0.93 -0.30
C 0.48 -0.16 -0.25
C -0.85 -0.50 -0.52
N -1.49 0.64 -0.81
C -2.86 0.75 -0.35
C 0.27 1.19 -0.02
C 0.44 2.35 0.59
S 1.53 2.45 1.99
H 0.95 -2.81 0.40
H 0.95 -2.64 -1.35
H 2.46 -2.96 -0.50
H 2.36 -0.57 -1.15
H 2.35 -0.73 0.59
H -1.35 -1.46 -0.42
H -3.38 1.53 -0.89
H -3.39 -0.20 -0.50
H -2.90 0.98 0.72
H -0.00 3.25 0.21
H 0.60 2.73 2.92

20
product, -10 kJ/mol relative to the reactant
C 1.47 -2.12 0.14
C 1.53 -0.86 -0.73
C 0.50 0.15 -0.32
C -0.91 -0.14 -0.67
N -1.88 0.61 -0.36
C -3.20 0.18 -0.78
C 0.81 1.23 0.36
C 1.15 2.29 1.05
S 1.35 2.20 2.81
H 1.67 -1.87 1.18
H 0.48 -2.58 0.09
H 2.20 -2.85 -0.19
H 1.37 -1.13 -1.78
H 2.52 -0.41 -0.66
H -1.06 -1.07 -1.25
H -3.63 0.96 -1.41
H -3.19 -0.76 -1.34
H -3.83 0.08 0.09
H 1.39 3.23 0.57
H 0.71 3.34 3.09

Bond lengths, start to saddle to product (Å; atoms in order): N5–C7 1.46, 2.00, 2.86